Calculated reaction path (electronic energies, gas phase; from a machine-learned potential, ±1.8 kJ/mol)

CC(O)NCP → CC=O.NCP (loss of acetaldehyde)

Start (Å)
C 0.06 -0.49 -2.13
C 0.67 -0.05 -0.82
O 1.72 -0.89 -0.41
N -0.35 -0.03 0.21
C 0.02 0.73 1.39
P -1.24 0.74 2.73
H -0.42 -1.46 -2.01
H -0.68 0.22 -2.48
H 0.84 -0.58 -2.88
H 1.15 0.93 -0.94
H 1.31 -1.72 -0.13
H -1.23 0.31 -0.16
H 0.93 0.29 1.81
H 0.26 1.78 1.17
H -1.58 -0.63 2.66
H -2.34 1.14 1.93

Saddle point (Å), 170 kJ/mol above the start
C 0.20 -0.14 -2.25
C 0.86 -0.19 -0.88
O 1.42 -1.37 -0.53
N -0.23 -0.19 0.24
C -0.07 0.78 1.33
P -1.19 0.51 2.78
H -0.49 -0.97 -2.35
H -0.31 0.81 -2.43
H 0.98 -0.26 -3.00
H 1.47 0.71 -0.71
H 0.34 -1.22 0.34
H -1.19 -0.21 -0.11
H 0.96 0.70 1.67
H -0.22 1.79 0.97
H -1.02 -0.89 2.85
H -2.39 0.42 2.04

Product (Å), 39 kJ/mol from the start
C 0.93 -0.53 -2.56
C 1.46 -0.28 -1.18
O 1.60 -1.13 -0.33
N -1.11 0.29 0.23
C -0.50 0.90 1.41
P -1.00 0.31 3.10
H 0.70 -1.58 -2.69
H 0.04 0.08 -2.70
H 1.67 -0.21 -3.30
H 1.74 0.77 -0.96
H -0.90 -0.70 0.23
H -2.12 0.37 0.28
H 0.58 0.78 1.34
H -0.70 1.98 1.38
H -0.88 -1.08 2.82
H -2.40 0.32 2.87

Changing bonds at start, saddle and product (Å; atoms numbered as listed): C2–N4 1.45, 1.56, 2.99; O3–H11 0.96, 1.40, 2.60; N4–H11 2.39, 1.18, 1.01